Ring closure (ring of 6): 4 computed examples (gas phase, no zero-point energy; from a machine-learned potential)

(barrier, reaction energy; kcal/mol)
O=NC(=O)N(O)C#CCl | [O-]C1=NOC(Cl)=C=[N+]1O | 22.6 ± 2.1 | -13.0 ± 0.7
C=C(C)C#C/C(C)=N/C | CC1=C=C=C(C)N(C)C1 | 55.0 ± 0.7 | 40.4 ± 0.6
C=C1C/C1=N/C#COC | COC1=C=NC2=C(C1)C2 | 35.0 ± 0.7 | 13.3 ± 0.6
C=C/C(CC)=N\C(C)=C\N | CCC1=CCC(N)C(C)=N1 | 28.1 ± 0.7 | -20.1 ± 0.7